Isomers by computed energy, eV (gas phase, electronic energies; best shapes found; machine-learned potential, ±0.03 eV)

C/C(=C(\F)C#N)C(C)C  0.00
C[C@@H]1C[C@](F)(C#N)[C@@H]1C  0.15
C[C@@H]1C(C)(C)[C@@]1(F)C#N  0.38
CC1=C(F)[C]NC1(C)C  1.21
C=C(C(F)=C=N)C(C)C  1.37
CC1=C(F)[C]NCC1C  1.37
C[C@@H]1C[C@]1(C)C(F)=C=N  1.66
C[C@@H]1C[C@@]1(C)C(F)=C=N  1.71

---

C/C=C1\C/C(=N\CC)C=N1  0.00
C/C=C\C=C(/C#N)NCC  0.08
C/C=C1\CC(NCC)=C=N1  2.41

---

CC(=O)N[C@@]12CCC(=O)[C@@H]1O2  0.00
CC(=O)/N=C1\CCC(O)=CO1  0.19
CC(=O)NC12CCC(O)=C1O2  2.72

---

CCC1=NC(C(N)=S)CO1  0.00
CCC1=NC(CO)C(=S)N1  0.08
C/C=C1/NC(C(N)=S)CO1  0.68
CC(C#N)S/C(N)=C\CO  1.26
CC=C=NC(CO)C(N)=S  1.47
CC=C=N/C(CO)=C(\N)S  2.10
CC=C=NC(CO)C(=N)S  2.14
CC=C=N[C@@H]1CO[C@@]1(N)S  2.52

---

CC(=O)CNC=O  0.00
CC1(O)CN=CO1  0.39
C/N=C\OC(C)=O  0.49
CC(=O)C/N=C\O  0.62

---

CO/C=C/[SiH](N)O  0.00
CO/C=C/N[SiH2]O  0.98
CO/C=C/[SiH2]NO  3.79

---

CC1OCCP=C1O  0.00
CC1=C(O)PCCO1  0.05
C=C=C(O)PCCO  1.37
CC1=C([OH2+])[P-]CCO1  3.23

---

C=C1C(=S)C1(CC)CC=O  0.00
CC[C@@]12C[C@H]3OCC1=C2S3  0.74
CC[C@@]12C[C@H]3CC1=C2SO3  0.93

---

[C-]#[N+]C(Br)CC=C=O  0.00
N#C[C@]12O[C@H]1C[C@H]2Br  0.26
C=COC#C/N=C\Br  1.72
Br[C@@H]1C[C@@H]2OC2=C=N1  2.98

---

C=CC(CN)C/C(C)=N\S  0.00
CNC(C)/C=C/C(C)=N\S  0.16
C/C(C[C@@H]1CN[C@H]1C)=N/S  0.22
C/C(C[C@@H]1CN[C@H]1C)=[NH+]/[S-]  0.37